Easiest reactions found, calculated (electronic energies, gas phase; reactants and products apart; closed-shell steps only; machine-learned potential)

reaction, barrier, reaction energy (kcal/mol)
C=CC(C=O)c1ccc(C)cc1 >> Cc1ccc(C2(C=O)CC2)cc1  59.7 ± 2.1  0.4 ± 0.5
C=CC(C=O)c1ccc(C)cc1 >> C=C/C(C=O)=C1\C=CC(C)=CC1  76.3 ± 0.6  23.0 ± 0.5
C=CC(C=O)c1ccc(C)cc1 >> C/C=C(\C=O)c1ccc(C)cc1  77.1 ± 0.5  -5.5 ± 0.5
COCOCc1ccncc1 >> C=C1C=CN=CC1.COC=O  61.7 ± 0.8  17.8 ± 0.8
COCOCc1ccncc1 >> COC.O=Cc1ccncc1  75.8 ± 0.8  10.1 ± 0.8
COCOCc1ccncc1 >> C.O=COCc1ccncc1  89.5 ± 2.1  -15.9 ± 0.8
COCOCc1ccncc1 >> CO[C@H]1OCC2=CCN=C[C@H]21  95.0 ± 2.1  13.4 ± 0.8
COCOCc1ccncc1 >> COCOCC1=C=CN=CC1  116.6 ± 0.8  74.5 ± 0.8
CC/C=C(/C)C(O)C(=O)CF >> C/C=C\C(C)=C/O.O=CCF  64.2 ± 0.8  25.1 ± 0.8
CC/C=C(/C)C(O)C(=O)CF >> CC/C=C(C)\C(O)=C(/O)CF  71.5 ± 0.8  8.2 ± 0.8
CC/C=C(/C)C(O)C(=O)CF >> CC/C=C(/C)C=O.CF.[C-]#[O+]  76.8 ± 0.9  16.5 ± 0.8
CC/C=C(/C)C(O)C(=O)CF >> C=C1[C@H](O)[C@@H](CF)O[C@H]1CC  78.0 ± 0.8  3.3 ± 0.8
CC/C=C(/C)C(O)C(=O)CF >> CC/C=C(/C)C=O.O=CCF  99.9 ± 0.8  18.2 ± 0.8
CC=C=NC.COC(F)=S >> CC#CN(C)C(F)(S)OC  31.7 ± 0.7  3.3 ± 0.7
CC=C=NC.COC(F)=S >> C=N/C(=C\C)SC(F)OC  39.5 ± 0.7  -14.3 ± 0.7
CC=C=NC.COC(F)=S >> C=C/C(=N\C)C(F)(S)OC  41.7 ± 0.7  -13.4 ± 0.7
CC=C=NC.COC(F)=S >> C/N=C(\SC(=O)F)C(C)C  58.4 ± 0.7  -50.9 ± 0.7
O=C(O)CC(=O)Br >> C=C(O)Br.O=C=O  35.6 ± 0.5  10.9 ± 0.5
O=C(O)CC(=O)Br >> Br.C=C=O.O=C=O  41.4 ± 0.5  19.2 ± 0.5
O=C(O)CC(=O)Br >> Br.O=C=CC(=O)O  43.3 ± 0.5  21.1 ± 0.5
O=C(O)CC(=O)Br >> O=C1CC(O)(Br)O1  51.1 ± 0.5  19.1 ± 0.5
O=C(O)CC(=O)Br >> C=C=O.O=C(O)Br  56.9 ± 0.5  32.8 ± 0.5
O=C(O)CC(=O)Br >> O=C(Br)C=C(O)O  63.0 ± 0.5  6.1 ± 0.5
O=C(O)CC(=O)Br >> C=C(O)OC(=O)Br  64.1 ± 0.5  27.5 ± 0.5
O=C(O)CC(=O)Br >> O=C(O)/C=C(\O)Br  70.0 ± 0.5  5.3 ± 0.5
O=C(O)CC(=O)Br >> CC(=O)Br.O=C=O  72.5 ± 0.5  -10.2 ± 0.5
CP(C)COCOCC=O >> C=CO.CP(C)COC=O  60.8 ± 0.7  -5.3 ± 0.7
CP(C)COCOCC=O >> CP(C)CO[C]OCCO  62.2 ± 0.7  24.3 ± 0.7
CP(C)COCOCC=O >> C=C=O.CP(C)COCO  88.2 ± 0.7  9.8 ± 0.7